Computed reactions, easiest found (gas phase, electronic energies; reactants and products apart; closed-shell steps only; machine-learned potential)

**C=C1CC(C)=C(P)C1**

| product | barrier (kJ/mol) | reaction energy (kJ/mol) |
|---|---|---|
| C[C@@]12CC(=P)[C@]1(C)C2 | 244 ± 2 | +109 ± 2 |
| C=C(C)CC(C)=C=P | 369 ± 2 | +102 ± 2 |
| CC1=CC(P)=C(C)C1 | 444 ± 9 | -17 ± 2 |

**C=C=NC(=C)C1OCN1[SiH3]**

| product | barrier (kJ/mol) | reaction energy (kJ/mol) |
|---|---|---|
| C=CN1[SiH2]N2COC2C1=C | 156 ± 3 | -183 ± 3 |
| C=C=NC(=C)C=O.C=N[SiH3] | 160 ± 3 | +6 ± 3 |
| C=C=NC(=C)/C=N/[SiH3].C=O | 169 ± 3 | +7 ± 3 |
| C=C/N=C1/C[SiH2]N2COC12 | 203 ± 3 | -121 ± 3 |

**N/C=N/C=C/CCO**

| product | barrier (kJ/mol) | reaction energy (kJ/mol) |
|---|---|---|
| N[C@@H]1N=C[C@H]1CCO | 167 ± 2 | +66 ± 2 |
| C=C/C=C/N=C/N.O | 297 ± 2 | +28 ± 2 |
| N/C=N/CC1CCO1 | 312 ± 2 | +45 ± 2 |
| C/C=C/N=C/N.C=O | 381 ± 2 | +75 ± 2 |
| NC/N=C/C=C\CO | 409 ± 2 | +49 ± 2 |

**N=C1OC1=N.O=C1CCC1**

| product | barrier (kJ/mol) | reaction energy (kJ/mol) |
|---|---|---|
| N=C1O/C1=N/C1(O)CCC1 | 182 ± 3 | -40 ± 3 |